Computed reactions, easiest found (electronic energies, gas phase; products apart; closed-shell steps only; from a machine-learned potential)

{
 "reactant": "CCC(=O)CC(C)=O",
 "reactions_kcal_mol": [
  {
   "product": "C=C(O)CC.C=C=O",
   "barrier": 56,
   "reaction_energy": 39,
   "error": 1,
   "type": "loss of ketene"
  },
  {
   "product": "C=C(C)O.CC=C=O",
   "barrier": 57,
   "reaction_energy": 40,
   "error": 1
  },
  {
   "product": "CCC(=O)/C=C(\\C)O",
   "barrier": 60,
   "reaction_energy": 6,
   "error": 1,
   "type": "[1,3] hydrogen shift"
  },
  {
   "product": "CC/C(O)=C/C(C)=O",
   "barrier": 61,
   "reaction_energy": -3,
   "error": 1,
   "type": "[1,3] hydrogen shift"
  },
  {
   "product": "C=C(O)CC(=O)CC",
   "barrier": 70,
   "reaction_energy": 10,
   "error": 1,
   "type": "[1,3] hydrogen shift"
  }
 ]
}
{
 "reactant": "CC/C=C1/CCN=C1C",
 "reactions_kcal_mol": [
  {
   "product": "CCCC1=C(C)N=CC1",
   "barrier": 74,
   "reaction_energy": -2,
   "error": 1,
   "type": "[1,5] hydrogen shift"
  },
  {
   "product": "CC1=NCCC12CCC2",
   "barrier": 77,
   "reaction_energy": 5,
   "error": 2
  }
 ]
}
{
 "reactant": "O=C1C=C(c2ccncc2)C([O-])(OO)O1",
 "reactions_kcal_mol": [
  {
   "product": "O=C1OC([O-])=CC1(OO)c1ccncc1",
   "barrier": 15,
   "reaction_energy": 3,
   "error": 1,
   "type": "[1,2] shift of a group"
  },
  {
   "product": "O=C1C=C(c2ccncc2)OC([O-])(O)O1",
   "barrier": 40,
   "reaction_energy": -60,
   "error": 1
  }
 ]
}